Computed reactions, easiest found (gas phase, no zero-point energy; relative to separate molecules; products apart, ions in contact; closed-shell steps only)

Reactions of N=C1CNOC2=C1N2
→ NC1=C2N=C2ONC1: barrier 1.29 ± 0.02 eV, reaction energy -0.33 ± 0.02 eV
Reactions of CC(C)CC=N.F
→ CC(C)CC(N)F: barrier 1.20 ± 0.02 eV, reaction energy -0.72 ± 0.02 eV
→ CC(C)C.N=CF: barrier 3.45 ± 0.02 eV, reaction energy 0.15 ± 0.02 eV
→ CCC.N=CCF: barrier 4.33 ± 0.02 eV, reaction energy 0.61 ± 0.02 eV
→ CC(CF)CC=N.[H][H]: barrier 4.70 ± 0.02 eV, reaction energy 1.01 ± 0.02 eV
Reactions of C1CS[C@@H]2S[C@@H]2O1
→ SC1=COCCS1: barrier 1.96 ± 0.02 eV, reaction energy -0.17 ± 0.02 eV
→ S=C1COCCS1: barrier 1.99 ± 0.02 eV, reaction energy -0.26 ± 0.02 eV
→ SC1=CSCCO1: barrier 2.01 ± 0.09 eV, reaction energy -0.18 ± 0.02 eV
Reactions of Br.N=CCS
→ [Br-].[NH2+]=CCS: barrier -0.19 ± 0.02 eV, reaction energy -0.46 ± 0.02 eV
→ Br.N#CCS.[H][H]: barrier 2.17 ± 0.02 eV, reaction energy 0.82 ± 0.02 eV
Reactions of CC=N.NO
→ CC(N)ON: barrier 1.75 ± 0.02 eV, reaction energy -0.83 ± 0.02 eV
→ CC(N)NO: barrier 1.76 ± 0.02 eV, reaction energy -0.83 ± 0.02 eV
→ C.N=C[NH2+][O-]: barrier 3.15 ± 0.02 eV, reaction energy 0.89 ± 0.02 eV
→ C.N=CON: barrier 3.60 ± 0.02 eV, reaction energy -0.26 ± 0.02 eV
→ C.N=CNO: barrier 4.44 ± 0.02 eV, reaction energy -0.33 ± 0.02 eV
Reactions of CSC(=N)Cc1cccs1
→ CS.N#CCc1cccs1: barrier 2.65 ± 0.03 eV, reaction energy 0.54 ± 0.03 eV
→ C=C1C=CCS1.CSC#N: barrier 3.82 ± 0.10 eV, reaction energy 1.33 ± 0.03 eV
→ N=C1C[C@@H]2C=C[C@@H](CS1)S2: barrier 3.96 ± 0.03 eV, reaction energy 2.83 ± 0.03 eV
→ C=C=CC(=S)CC(=N)SC: barrier 4.84 ± 0.03 eV, reaction energy 1.93 ± 0.03 eV
Reactions of CC(=N)c1ccc(Cl)cc1.c1ccoc1
→ CC(=N)C1=CC=C(Cl)[C@@H]2[C@H]1[C@H]1C=C[C@@H]2O1: barrier 1.59 ± 0.05 eV, reaction energy 0.64 ± 0.05 eV
→ CC(=N)[C@]12C=C[C@](Cl)(C=C1)[C@@H]1C=CO[C@@H]12: barrier 1.74 ± 0.05 eV, reaction energy 0.69 ± 0.05 eV
→ CC(=N)C1=CCC(Cl)=CC1c1ccco1: barrier 2.53 ± 0.05 eV, reaction energy 0.31 ± 0.05 eV
→ CC(=N)c1ccc(Cl)c(C2C=CCO2)c1: barrier 2.56 ± 0.05 eV, reaction energy -0.19 ± 0.05 eV
Reactions of CN(C)CC(=N)CO
→ C=C(N)CO.C=NC: barrier 2.81 ± 0.02 eV, reaction energy 0.87 ± 0.02 eV
→ CN(C)/C=C(/N)CO: barrier 3.07 ± 0.02 eV, reaction energy 0.28 ± 0.02 eV
→ C=O.CN(C)CC=N: barrier 4.33 ± 0.02 eV, reaction energy 1.16 ± 0.02 eV
→ CN(C)C/N=C/CO: barrier 4.49 ± 0.09 eV, reaction energy 0.38 ± 0.02 eV
→ CN(C)CC#N.CO: barrier 4.76 ± 0.02 eV, reaction energy 0.54 ± 0.02 eV